Easiest reactions found, calculated (electronic energies, gas phase; reactants and products apart)

Start: C=C(C)CC(=O)OC.c1ccoc1
→ COC(=O)/C=C(\C)CC1C=COC1: ΔE -32 ± 2 kJ/mol   activation energy 173 ± 2 kJ/mol  (addition)

Start: COCCC(=O)OC.c1ccoc1
→ COCC[C@@]1(OC)O[C@@H]2C=C[C@H]1O2: ΔE 103 ± 2 kJ/mol   activation energy 181 ± 2 kJ/mol  ([4+2] cycloaddition)
→ COC(=O)C[C@@H](OC)[C@H]1C=COC1: ΔE -25 ± 2 kJ/mol   activation energy 265 ± 9 kJ/mol  (addition)

Start: CC(=O)OCc1ccc(Cl)cc1.c1ccoc1
→ CC(=O)OC[C@]12C=C[C@](Cl)(C=C1)[C@@H]1OC=C[C@@H]12: ΔE 62 ± 5 kJ/mol   activation energy 178 ± 5 kJ/mol  ([4+2] cycloaddition)

Start: CC(=O)OCC(=O)O.c1ccoc1
→ C[C@@]1(OCC(=O)O)O[C@H]2C=C[C@@H]1O2: ΔE 91 ± 2 kJ/mol   activation energy 165 ± 2 kJ/mol  ([4+2] cycloaddition)
→ CC(=O)OCC(=O)OC1CC=CO1: ΔE -9 ± 2 kJ/mol   activation energy 184 ± 2 kJ/mol  (addition)
→ C=C(OCC(=O)O)OC1CC=CO1: ΔE 108 ± 2 kJ/mol   activation energy 236 ± 2 kJ/mol  (addition)
→ CC(O)(OCC(=O)O)c1ccoc1: ΔE 7 ± 2 kJ/mol   activation energy 327 ± 2 kJ/mol  (addition)

Start: CC(=O)OCC=O.c1ccoc1
→ CC(=O)OC[C@@H]1O[C@@H]2C=C[C@H]1O2: ΔE 7 ± 2 kJ/mol   activation energy 103 ± 2 kJ/mol  ([4+2] cycloaddition)
→ CC(=O)O/C=C/OC1CC=CO1: ΔE 24 ± 2 kJ/mol   activation energy 190 ± 2 kJ/mol  (addition)
→ C=C(OCC=O)OC1C=COC1: ΔE 125 ± 2 kJ/mol   activation energy 237 ± 2 kJ/mol  (addition)
→ O=CCOC(=O)CC1C=CCO1: ΔE -11 ± 2 kJ/mol   activation energy 256 ± 2 kJ/mol  (addition)
→ CC(=O)OCC(=O)C1C=COC1: ΔE -50 ± 2 kJ/mol   activation energy 261 ± 2 kJ/mol  (addition)
→ CC(=O)c1ccco1.O=CCO: ΔE 21 ± 2 kJ/mol   activation energy 289 ± 2 kJ/mol
→ CC(=O)O[C@@H]1OC=C[C@@H]1CC=O: ΔE -55 ± 2 kJ/mol   activation energy 426 ± 2 kJ/mol

Start: CC(=O)OCC(F)F.c1ccoc1
→ C[C@@]1(OCC(F)F)O[C@@H]2C=C[C@H]1O2: ΔE 87 ± 4 kJ/mol   activation energy 172 ± 4 kJ/mol  ([4+2] cycloaddition)
→ C=C(OCC(F)F)OC1C=COC1: ΔE 127 ± 4 kJ/mol   activation energy 229 ± 4 kJ/mol  (addition)
→ CC(=O)[C@@H]1OC=C[C@@H]1OCC(F)F: ΔE 53 ± 4 kJ/mol   activation energy 255 ± 4 kJ/mol
→ O=C(CC1C=CCO1)OCC(F)F: ΔE -11 ± 4 kJ/mol   activation energy 263 ± 4 kJ/mol  (addition)
→ CC(=O)OCC(F)(F)C1C=CCO1: ΔE -25 ± 4 kJ/mol   activation energy 283 ± 4 kJ/mol  (addition)